Calculated reactions, lowest barriers found (gas phase, no zero-point energy; relative to separate molecules; products apart, ions in contact; closed-shell steps only)

product, reaction energy, barrier (kJ/mol)

CCN1CCCN1CN
C=N.CCN1CCCN1	93 ± 3	325 ± 3

CC1C(O)=C1O.NCCC1=CN1
C[C@H]1C(=O)[C@]1(O)[C@@]1(CCN)CN1	-384 ± 4	18 ± 4  (addition)

ClC12NN=C1OO2
O=C=NNC(=O)Cl	-653 ± 2	17 ± 9
N=NC1=C(Cl)OO1	-153 ± 2	76 ± 3  (ring opening)

CC(O)N(O)C(C)(C)S
CC(O)[NH+](O)C(C)(C)[S-]	54 ± 3	130 ± 3  ([1,3] hydrogen shift)
CC(O)N1SC1(C)C.O	-51 ± 3	214 ± 9  (loss of water)
C=CN(O)C(C)(C)S.O	72 ± 3	242 ± 3  (loss of water)
C/C(O)=N/C(C)(C)S.O	-154 ± 3	281 ± 3  (loss of water)
CC(C)(S)NO.CC=O	52 ± 3	296 ± 3  (loss of acetaldehyde)
CC(C)=NO.CC=[OH+].[SH-]	304 ± 9	320 ± 9
CC(C)S.CC(O)N=O	93 ± 3	409 ± 3